Calculated reaction energies (gas phase, no zero-point energy; products apart; closed-shell steps only; ±1.5 kJ/mol)

{
 "reactant": "CC(C)(C)C1COCO1",
 "reactions_kj_mol": [
  {
   "product": "CC(C)(C)/C=C/OCO",
   "reaction_energy": 34
  },
  {
   "product": "C=C(OCO)C(C)(C)C",
   "reaction_energy": 18
  },
  {
   "product": "CC(C)(C)/C=C\\OCO",
   "reaction_energy": 40
  },
  {
   "product": "CC(C)(C)CCOC=O",
   "reaction_energy": -69
  },
  {
   "product": "CC(OC=O)C(C)(C)C",
   "reaction_energy": -83
  },
  {
   "product": "COC(C=O)C(C)(C)C",
   "reaction_energy": 24
  },
  {
   "product": "COCC(=O)C(C)(C)C",
   "reaction_energy": 15
  },
  {
   "product": "CC1(C)CCOCC1O",
   "reaction_energy": -26
  }
 ]
}

* * *

{
 "reactant": "N#CC1COCO1",
 "reactions_kj_mol": [
  {
   "product": "N=C=CCOC=O",
   "reaction_energy": 12
  },
  {
   "product": "[C]1N[C@H]2OC[C@@H]1O2",
   "reaction_energy": 152
  },
  {
   "product": "C=C(C#N)OCO",
   "reaction_energy": 11
  },
  {
   "product": "C=O.N#CC1CO1",
   "reaction_energy": 152,
   "type": "loss of formaldehyde"
  }
 ]
}